Calculated reaction energies (gas phase, no zero-point energy; reactants and products apart; closed-shell steps only; machine-learned potential, ±0.6 kcal/mol)

From COC(=O)C[SiH3].NN

| product | reaction energy (kcal/mol) | kind |
|---|---|---|
| COC(=O)NN.C[SiH3] | -11.4 |  |

From CC(C)(C)c1ccc(C2CO2)o1

| product | reaction energy (kcal/mol) | kind |
|---|---|---|
| CC(C)(C)c1ccc(CC=O)o1 | -23.0 |  |
| CC(=O)c1ccc(C(C)(C)C)o1 | -31.4 |  |
| CC(C)(C)C1=CC/C(=C\C=O)O1 | -15.5 |  |
| C=C(C)C.c1coc(C2CO2)c1 | 26.9 |  |
| CC(C)(C)C1=C=C/C(=C\CO)O1 | 51.0 |  |

From OCC1=C=C[C@@H](O)C[C@H]1F

| product | reaction energy (kcal/mol) | kind |
|---|---|---|
| O=C[C@@H]1C=C[C@@H](O)C[C@H]1F | -51.4 |  |
| C=CF.O/C=C/C#CCO | 16.0 | retro-[4+2] cycloaddition |
| F.OCC1=C=CC(O)C=C1 | 15.1 | loss of hydrogen fluoride |
| O[C@@H]1CC2=C(CO2)[C@H](F)C1 | -26.8 |  |
| F.OCC1=CCC(O)C#C1 | 28.0 | loss of hydrogen fluoride |
| O.OCC1=C=CC=CC1F | 15.2 | loss of water |

From COC(=O)CC(F)(F)F

| product | reaction energy (kcal/mol) | kind |
|---|---|---|
| CO/C(O)=C\C(F)(F)F | 26.9 | [1,3] hydrogen shift |
| CO/C(O)=C/C(F)(F)F | 23.5 | [1,3] hydrogen shift |
| COC(=O)C=C(F)F.F | 28.6 | loss of hydrogen fluoride |
| CO.O=C=CC(F)(F)F | 41.8 | loss of methanol |
| C=C(F)F.COC(=O)F | 32.8 |  |
| C=O.O[C]CC(F)(F)F | 90.1 | loss of formaldehyde |
| C=C(OC)OC(F)(F)F | 30.5 | [1,3] shift of a group |
| COC(=O)C(F)(F)CF | 19.4 |  |

From CC/N=C(\F)OC(C)O

| product | reaction energy (kcal/mol) | kind |
|---|---|---|
| CC=O.CCNC(=O)F | -5.0 | loss of acetaldehyde |
| C=CO.CCNC(=O)F | 4.3 |  |
| CC/N=C(/O)F.CC=O | 15.5 | loss of acetaldehyde |

From N#C[C@@H]1O[C@@H]1Br.N=C1CC1

| product | reaction energy (kcal/mol) | kind |
|---|---|---|
| N=C(N=C1CC1)[C@@H]1O[C@@H]1Br | -15.3 | addition |